Computed reactions, easiest found (gas phase, no zero-point energy; products apart, ions in contact; closed-shell steps only; from a machine-learned potential)

Reactions of C#C[C@@]1(CCC=C)C[C@@H]1P
- C=C1CC[C@@]2(C[C@@H]2P)C1=C: barrier 76.7 ± 0.7 kcal/mol   ΔE -33.4 ± 0.7 kcal/mol

Reactions of C/C=C(\C)C(F)C(C)(C)C
- C=C(C)C.CC/C(C)=C/F: barrier 61.9 ± 0.7 kcal/mol   ΔE +24.4 ± 0.7 kcal/mol
- C=C(C)C.CC/C(C)=C\F: barrier 62.7 ± 0.7 kcal/mol   ΔE +24.6 ± 0.7 kcal/mol
- C[C@@H]1[C@H](C(C)(C)C)[C@@]1(C)F: barrier 68.3 ± 0.8 kcal/mol   ΔE +12.0 ± 0.7 kcal/mol

Reactions of CC/C(SN)=C(\Cl)N=O
- CCC1(SN)ON=C1Cl: barrier 30.3 ± 0.6 kcal/mol   ΔE -1.2 ± 0.6 kcal/mol  (ring closure (ring of 4))
- CCC1(/C(Cl)=N\O)NS1: barrier 44.7 ± 0.7 kcal/mol   ΔE -2.9 ± 0.6 kcal/mol
- CCC(=S)C(N)(Cl)N=O: barrier 66.2 ± 2.1 kcal/mol   ΔE -4.2 ± 0.6 kcal/mol  ([1,3] shift of a group)
- C/C=C(SN)/C(Cl)=N/O: barrier 73.2 ± 0.6 kcal/mol   ΔE -13.0 ± 0.6 kcal/mol  ([1,5] hydrogen shift)
- C/C=C(SN)\C(Cl)=N\O: barrier 80.5 ± 2.1 kcal/mol   ΔE -12.4 ± 0.6 kcal/mol  ([1,5] hydrogen shift)
- NSC1(/C(Cl)=N/O)CC1: barrier 83.7 ± 0.7 kcal/mol   ΔE -5.0 ± 0.6 kcal/mol

Reactions of CC1=C(C(C)C)OC1
- C=C(C)C(=O)C(C)C: barrier 28.9 ± 0.3 kcal/mol   ΔE -26.8 ± 0.3 kcal/mol  (ring opening)
- C=O.CC#CC(C)C: barrier 72.5 ± 0.4 kcal/mol   ΔE +20.3 ± 0.3 kcal/mol  (retro-[2+2] cycloaddition)
- CC(C)=C=C(C)CO: barrier 76.8 ± 0.5 kcal/mol   ΔE -0.1 ± 0.3 kcal/mol

Reactions of CSC/C(C)=C\C(F)=C=O
- CS/C=C(C)\C=C(\F)C=O: barrier 25.5 ± 0.7 kcal/mol   ΔE -12.9 ± 0.7 kcal/mol  ([1,5] hydrogen shift)
- C=C(C)CC(F)=C=O.C=S: barrier 47.9 ± 0.7 kcal/mol   ΔE +29.6 ± 0.7 kcal/mol
- CS[C@@H]1C(=O)C(F)=C[C@@H]1C: barrier 65.5 ± 0.7 kcal/mol   ΔE -32.8 ± 0.7 kcal/mol
- C=C(/C=C(/F)[C]O)CSC: barrier 66.1 ± 0.7 kcal/mol   ΔE +36.0 ± 0.7 kcal/mol  ([1,6] hydrogen shift)

Reactions of C=C(CC[O-])Cc1ccccc1
- C=C([CH-]c1ccccc1)CCO: barrier 10.3 ± 0.5 kcal/mol   ΔE -6.0 ± 0.5 kcal/mol  ([1,5] hydrogen shift)
- c1ccc(C[C-]2CCOC2)cc1: barrier 28.3 ± 0.5 kcal/mol   ΔE +24.8 ± 0.5 kcal/mol  (ring closure (ring of 5))
- C=C([CH-]CO)Cc1ccccc1: barrier 37.1 ± 0.5 kcal/mol   ΔE +8.3 ± 0.5 kcal/mol  ([1,3] hydrogen shift)
- C=C.C=C([O-])Cc1ccccc1: barrier 49.0 ± 0.5 kcal/mol   ΔE +0.3 ± 0.5 kcal/mol  (loss of ethylene)
- C=C1CCO1.[CH2-]c1ccccc1: barrier 54.7 ± 0.5 kcal/mol   ΔE +32.6 ± 0.5 kcal/mol

Reactions of C=C(C#N)CC([O-])C(C)C
- CC(C)C1C[C-](C#N)CO1: barrier 9.3 ± 0.7 kcal/mol   ΔE -1.0 ± 0.7 kcal/mol  (ring closure (ring of 5))
- [CH-]=C(C#N)CC(O)C(C)C: barrier 10.4 ± 0.7 kcal/mol   ΔE +8.4 ± 0.7 kcal/mol  ([1,5] hydrogen shift)
- C=C([CH2-])C#N.CC(C)C=O: barrier 17.0 ± 0.7 kcal/mol   ΔE +12.9 ± 0.7 kcal/mol  (dissociation)
- C=C(C#N)[CH-]C(O)C(C)C: barrier 30.3 ± 0.7 kcal/mol   ΔE +1.3 ± 0.7 kcal/mol  ([1,3] hydrogen shift)
- C=C([O-])C#N.C=CC(C)C: barrier 42.9 ± 0.7 kcal/mol   ΔE -6.5 ± 0.7 kcal/mol
- C=C1CC(C(C)C)O1.[C-]#N: barrier 43.2 ± 0.7 kcal/mol   ΔE +9.4 ± 0.7 kcal/mol  (loss of cyanide)
- C[C-](C#N)CC(=O)C(C)C: barrier 45.2 ± 0.7 kcal/mol   ΔE -2.7 ± 0.7 kcal/mol  ([1,4] hydrogen shift)
- C=C(C#N)CC(O)[C-](C)C: barrier 46.8 ± 0.7 kcal/mol   ΔE +31.2 ± 0.7 kcal/mol  ([1,3] hydrogen shift)
- C=[C-]CC(OC#N)C(C)C: barrier 52.1 ± 0.7 kcal/mol   ΔE +44.0 ± 0.7 kcal/mol  ([1,4] shift of a group)
- C=C(C#N)C[C-](O)C(C)C: barrier 57.2 ± 0.7 kcal/mol   ΔE +34.5 ± 0.7 kcal/mol  ([1,2] hydrogen shift)

Reactions of C=CCC([O-])C#CC
- C=CCC(C)=C=C[O-]: barrier 18.5 ± 0.3 kcal/mol   ΔE -15.2 ± 0.3 kcal/mol  ([3,3] sigmatropic shift)
- C=[C-]CC(O)C#CC: barrier 23.3 ± 0.3 kcal/mol   ΔE +21.3 ± 0.3 kcal/mol  ([1,4] hydrogen shift)
- CC#CC1C[CH-]CO1: barrier 24.6 ± 0.3 kcal/mol   ΔE +23.5 ± 0.3 kcal/mol  (ring closure (ring of 5))
- C=C[CH-]C(O)C#CC: barrier 35.2 ± 0.3 kcal/mol   ΔE +7.9 ± 0.3 kcal/mol  ([1,3] hydrogen shift)
- C=CCC1[C-]=C(C)O1: barrier 42.8 ± 0.3 kcal/mol   ΔE +20.8 ± 0.3 kcal/mol  (ring closure (ring of 4))
- C=CCC(O)=C=[C-]C: barrier 51.5 ± 0.4 kcal/mol   ΔE +15.1 ± 0.3 kcal/mol  ([1,2] hydrogen shift)